Calculated relative energies of isomers, kcal/mol (electronic energies, gas phase; best shapes found; from a machine-learned potential, ±0.7 kcal/mol)

C=C/C(F)=C(/F)C=C(C)C < CC(C)=C1C(F)=C(F)C1C < C/C=C(\F)C(F)=C=C(C)C < C=C(C)C1=C(F)C1(F)CC < C=CC1(F)C(F)=C1C(C)C
0.0, 8.1, 12.0, 28.5, 32.4

CC(S)C(=N)/C=N/O < C[C@@H]1S[C@@]12CN(O)N2 < CC(S)C1=CN(O)N1
0.0, 38.1, 44.4